Computed reactions and their energies (electronic energies, gas phase; products apart; from a machine-learned potential, ±3 kJ/mol)

COC(=O)C([S:3][CH2:2][CH3:1])=[S:4] → COC(=O)C(=[S:3])[SH:4].[CH2:1]=[CH2:2] (loss of ethylene): broken C1–H5, C2–S3; formed S4–H5; energy change +119 kJ/mol

CCS[C:1](=[S:2])[C:3](=O)[O:4]C → CC/[S+]=[C:1](\[C:3]([O-])=[S:2])[O:4]C (rearrangement): broken C1–S2, C3–O4; formed C1–O4, S2–C3; energy change +113 kJ/mol

CCSC(=[S:1])[C:2](=O)[O:3][CH3:4] → CCSC([SH:1])=[C:2]=O.[O:3]=[CH2:4] (loss of formaldehyde): broken C2–O3, C4–H5; formed S1–H5; energy change +163 kJ/mol

CO[C:2](C(=S)SC[CH3:1])=[O:3] → CO[C:2]1([OH:3])C(=S)SC[CH2:1]1 (rearrangement): broken C1–H4; formed C1–C2, O3–H4; energy change +5 kJ/mol